Easiest calculated reactions found for N=C[SiH3], by partner (gas phase, electronic energies; relative to separate molecules)

| partner | products | barrier (kJ/mol) | reaction energy (kJ/mol) |
|---|---|---|---|
| cyclopentadiene | [SiH3][C@H]1N[C@H]2C=C[C@@H]1C2 | 55 ± 2 | -79 ± 2 |
| phenol | N[C@H]([SiH3])[C@H]1C=CC=CC1=O | 59 ± 3 | -13 ± 3 |
| 1,3-butadiene | [SiH3]C1CC=CCN1 | 84 ± 2 | -142 ± 2 |
| furan | [SiH3][C@H]1N[C@@H]2C=C[C@H]1O2 | 92 ± 2 | -21 ± 2 |
| pyrrole | [SiH3][C@H]1N[C@@H]2C=C[C@H]1N2 | 97 ± 2 | 13 ± 2 |
| pyridine | [SiH3][C@H]1N[C@H]2C=C[C@@H]1C=N2 | 103 ± 3 | 17 ± 3 |
| N,N-dimethylvinylamine | CC(NC=[SiH2])N(C)C | 141 ± 2 | -12 ± 2 |
| methyl vinyl ether | COC(C)NC=[SiH2] | 159 ± 2 | -25 ± 2 |
| silane | NC([SiH3])[SiH3] | 167 ± 1 | -116 ± 1 |
| trimethylphosphine | CP1(C)(C)NC[SiH2]1 | 210 ± 2 | 17 ± 2 |